Calculated barriers for different R in [R]CC(N)(O)CCl (loss of ammonia) (electronic energies, gas phase; lowest routes found; from a machine-learned potential)

R = 4-fluorophenyl: NC(O)(CCl)Cc1ccc(F)cc1 → N.O=C(CCl)Cc1ccc(F)cc1

barrier, kcal/mol
CS(=O)(=O)CC(N)(O)CCl → CS(=O)(=O)CC(=O)CCl.N: 34.3 ± 0.7
CC(C)(C)CC(N)(O)CCl → CC(C)(C)CC(=O)CCl.N: 37.6 ± 0.7
C=C(C)CC(N)(O)CCl → C=C(C)CC(=O)CCl.N: 38.6 ± 0.6
CC#CCC(N)(O)CCl → CC#CCC(=O)CCl.N: 38.9 ± 0.6
NC(O)(CCl)Cc1ccncc1 → N.O=C(CCl)Cc1ccncc1: 38.9 ± 0.8
NC(O)(CCl)Cc1ccc(F)cc1 → N.O=C(CCl)Cc1ccc(F)cc1: 39.2 ± 0.9
Cc1ccc(CC(N)(O)CCl)cc1 → Cc1ccc(CC(=O)CCl)cc1.N: 39.4 ± 0.9
NC(O)(CCl)CCF → N.O=C(CCl)CCF: 40.1 ± 0.6
CC(N)(O)CCl → CC(=O)CCl.N: 40.2 ± 0.4
C=CCC(N)(O)CCl → C=CCC(=O)CCl.N: 42.7 ± 0.6